Calculated reactions, lowest barriers found (gas phase, no zero-point energy; relative to separate molecules; products apart, ions in contact; machine-learned potential)

C/C=C(\C)BS.OC1(F)C=NC1
  C=C[C@@](C)(BS)[C@H]1NC[C@@]1(O)F   ΔE -18 ± 1 kcal/mol   activation energy 33 ± 1 kcal/mol
  C[C@@H](BS)[C@@H](C)O[C@]1(F)C=NC1   ΔE -11 ± 1 kcal/mol   activation energy 49 ± 1 kcal/mol
C/C=C(\Cl)C(C)Br
  Br.C=C/C(Cl)=C/C   ΔE 19 ± 1 kcal/mol   activation energy 51 ± 1 kcal/mol
  Br.C=C/C(Cl)=C\C   ΔE 21 ± 1 kcal/mol   activation energy 52 ± 1 kcal/mol
  CC=C=C(C)Br.Cl   ΔE 31 ± 1 kcal/mol   activation energy 71 ± 1 kcal/mol
  CC/C(Cl)=C(\C)Br   ΔE 3 ± 1 kcal/mol   activation energy 79 ± 1 kcal/mol
  CC[C@@]1(Cl)C[C@@H]1Br   ΔE 13 ± 1 kcal/mol   activation energy 85 ± 2 kcal/mol
C=N/C(P)=C\O.CS/N=C(/C)Cl
  C=N[C@@](P)(C=O)[C@](C)(Cl)NSC   ΔE -3 ± 1 kcal/mol   activation energy 31 ± 1 kcal/mol
  C=[S+]/N=C(/C)Cl.C[N-]/C(P)=C\O   ΔE 46 ± 2 kcal/mol   activation energy 50 ± 2 kcal/mol
  C=N/C(=C\O)P/C(C)=N\SC.Cl   ΔE 5 ± 1 kcal/mol   activation energy 53 ± 1 kcal/mol